[1,5] hydrogen shift, calculated reaction energy (gas phase, electronic energies; closed-shell steps only)

(reaction energy; kJ/mol)
C/C(NO)=C(/P)C(=N)O → C=C(NO)/C(P)=C(\N)O: 12 ± 3
N/C(S)=N\C1=C(O)CN=C1 → N=C(S)/N=C1/C=NCC1O: 27 ± 3
C=CC#CC(C)(N)N → C=C=C=[C-]C(C)(N)[NH3+]: 249 ± 2
C=N/C(=C\C)C(=C)NS → C=C/C(=N\C)C(=C)NS: -8 ± 3
C=C/C=C(\C)O[SiH3] → C=C(/C=C\C)O[SiH3]: 16 ± 2
C=C/N=N\N → C/C=N/N=N: -30 ± 2
Cc1ocnc1C(C)(Br)C=S → C=C1OC=[N+]=C1C(C)(Br)C[S-]: 170 ± 9
ClC#C/N=C1\CCCS1 → ClC=C=NC1=CCCS1: -23 ± 3
BC(=C)/C=C/C → B/C(C)=C\C=C: -2 ± 2
CC(=C/O)/N=N\C=C\CCO → C/C(C=O)=N/N/C=C/CCO: -85 ± 3
CCC1C=C(O)C1=N → CCC1=CC(O)=C1N: 177 ± 2
BC(F)(C#C)C#C/N=C(\C)F → BC(F)(C#C)C=C=NC(=C)F: -7 ± 3
C/C=N\C(=C=CO)OC → C=C/N=C(\C=C\O)OC: -114 ± 3
C=C1NCC(F)=C1CN → Cc1[nH]cc(F)c1CN: -66 ± 3
C=C(F)/C=C(\C)CC → C=C(/C=C(\C)F)CC: -1 ± 2
N/C=C(/O)C1=NC1 → N=C/C(O)=C1/CN1: 6 ± 2
CC#CC#CSCC → C=C=C=C=CSCC: 38 ± 2
CNC(F)/C=C(/C)N=N → CN/C(F)=C\C(C)=N/N: -42 ± 3
NC1=NC=C=C1 → NC1=C=CC=N1: -9 ± 9